Loss of ammonia, calculated barrier (electronic energies, gas phase; closed-shell steps only; ±3 kJ/mol)

(barrier; kJ/mol)
N[C@@H](O)[C@@H]1OCSC1=O | N.O=CC1OCSC1=O | 173
CCC(N)NN | CC/C=N/N.N | 235
CCC(C)(Br)C(N)(N)C[SiH3] | CCC(C)(Br)/C(N)=C/[SiH3].N | 289
NOC(Cl)C(N)(O)O | N.NC(O)(O)C(=O)Cl | 292
N#C[C@@H]1CC[C@H](N)O1 | N.N#CC1CC=CO1 | 299
CN[C@@H]([SiH2]C)[C@H](C)CN | C=C(C)C(NC)[SiH2]C.N | 308